Isomers, calculated energies in eV (electronic energies, gas phase; best shapes found; machine-learned potential)

CCC/C=N\C=[O+]/C < CCCC#[N+]COC < CCC=C=[NH+]COC
0.00, 0.16 ± 0.02, 0.78 ± 0.02

FCC(Br)c1ccc(Cl)cc1 < FC/C=C1/C=CC(Cl)=CC1Br < F[C@H]1[C@H](Br)[C@@]12C=C[C@H](Cl)C=C2
0.00, 1.21 ± 0.03, 1.86 ± 0.03

CC(=O)C(Br)CBr < CC(=O)CC(Br)Br < C/C(O)=C/C(Br)Br < C[C@]1(Br)C[C@H](Br)O1 < CC1(O)CC1(Br)Br
0.00, 0.12 ± 0.02, 0.52 ± 0.02, 0.77 ± 0.02, 1.17 ± 0.02

C=C1SSC(C=O)=C1C < CC1=C(OC=S)CC1=S < C=C1S[S+]=CC([O-])=C1C < C=C1C(C)=C([O-])C2S[S+]12 < C=C1SSC2OC2=C1C
0.00, 1.39 ± 0.03, 1.47 ± 0.09, 1.80 ± 0.03, 1.95 ± 0.03